[1,3] shift of a group: 21 computed examples (gas phase, no zero-point energy; closed-shell steps only; from a machine-learned potential)

barrier in kJ/mol
- CC(=O)NC(Cl)CCCCl → CC(=N)OC(Cl)CCCCl: 325 ± 3
- CCC#CCC(C)(C)C → C=C=C(C)CC(C)(C)C: 351 ± 9
- CC#CC(Cl)CCCC(=O)O → CC(Cl)=C=CCCCC(=O)O: 228 ± 3
- C#CC(Cl)CC → CCC=C=CCl: 234 ± 2
- O=C(O)CCCC(Cl)[N+](=O)[O-] → O=C(O)CCCO/[N+]([O-])=C/Cl: 404 ± 3
- CS(=O)(=O)C(Cl)CCc1ccc(F)cc1 → CS(=O)(=CCl)OCCc1ccc(F)cc1: 439 ± 4
- ClC1=NOCO1 → O=C(Cl)N1CO1: 198 ± 2
- O=NC#CC1COCSC1 → N#CC(=O)C1COCSC1: 271 ± 3
- CC(=O)NCCCCl → CC(=N)OCCCCl: 310 ± 2
- C/C=C(/NC)C(O)F → CN/C(=C\O)C(C)F: 241 ± 2
- C/C=C(/NC)C(O)F → CN/C(=C\F)C(C)O: 343 ± 2
- CCC(Cl)C=O → CCO/C=C/Cl: 376 ± 9
- C=NC(O)C=C(C)C → C=N/C=C\C(C)(C)O: 274 ± 2
- CO[C@@H](C)O/C(=C\F)[C@@H](C)O → CO[C@@H](C)[C@H](F)C(=O)[C@@H](C)O: 241 ± 3
- C1NOC2=C(NCO2)O1 → O=C1OCNC12NCO2: 61 ± 3
- C=C(C#N)CC([O-])S(C)(=O)=O → C=C(C#N)CC(OC)S(=O)[O-]: 215 ± 3
- C=COC(CC)CC(C)(C)Cl → CCC(CC=O)CC(C)(C)Cl: 295 ± 9
- CCC(=O)NCF → CCC(=N)OCF: 322 ± 2
- C=C1C(=O)COC1N → NCC1=COCC1=O: 246 ± 2
- C=CCC([O-])C1CCC1 → C=CCC1[CH-]CCCO1: 288 ± 3
- CCN(C)C(=O)O → CC/N=C(\O)OC: 338 ± 2